Computed reactions and their energies (gas phase, electronic energies; reactants and products apart; closed-shell steps only; ±3 kJ/mol)

Reactions of CC(C)(C)/C=C/CCl.O=CO

| product | reaction energy (kJ/mol) |
|---|---|
| CC(C)(C)C(CCCl)OC=O | -67 |
| CC(C)(C)CC(CCl)OC=O | -61 |
| CC(C)(C)C(/C=C\Cl)C(O)O | 11 |
| CO[C@H](O)[C@@H](C=C(C)C)CCl | 44 |

Reactions of CCO.OC/C=C/CCl

| product | reaction energy (kJ/mol) |
|---|---|
| CCOC(CO)CCCl | -71 |
| CCOC(CCl)CCO | -72 |

Reactions of Br.FC(F)(F)O/C=C/CCl

| product | reaction energy (kJ/mol) |
|---|---|
| FC(F)(F)OC(Br)CCCl | -88 |
| FC(F)(F)OCC(Br)CCl | -87 |
| ClC/C=C/Br.OC(F)(F)F | -20 |

Reactions of CC(=O)NN(C)C=C=N

| product | reaction energy (kJ/mol) |
|---|---|
| C/N=C\C(=N)OC(C)=N | -100 |
| C/N=C/C(=N)OC(C)=N | -127 |
| C/N=C/C#N.CC(N)=O | -142 |
| C[C@H]1NN(C)[C@H](C#N)O1 | -50 |
| CC1=NN(C)CC(=N)O1 | -97 |

Reactions of C=CC(N)(C=S)CC

| product | reaction energy (kJ/mol) |
|---|---|
| C=[C-]C([NH3+])(C=S)CC | 252 |
| CC[C@]12[NH2+]C[C@H]1[C@H]2[S-] | 143 |
| CC[C@]1(C=S)N[C@@H]1C | 14 |
| C=C.CCC(=N)C=S | 76 |
| C=CC(=N)C=S.CC | 68 |

Reactions of CN(C)/C=C/CCl.CO

| product | reaction energy (kJ/mol) |
|---|---|
| COC(CCCl)N(C)C | -58 |
| CN(C)C(CO)CCCl | -88 |
| COC(CCl)CN(C)C | -45 |

Reactions of BO.CC(=O)/C=C/CCl

| product | reaction energy (kJ/mol) |
|---|---|
| CC(=O)CC(BO)CCl | -146 |
| C/C(=C/CCCl)OBO | -216 |
| B=O.CC(O)/C=C/CCl | -24 |
| BOC(/C=C(/C)O)CCl | -17 |
| C/C(O)=C/C(BO)CCl | -99 |
| BOC(C)=O.C=CCCl | 3 |

Reactions of CC(=S)C(C)C#CN

| product | reaction energy (kJ/mol) |
|---|---|
| CC(=S)C(C)C=C=N | -49 |